Computed reactions, easiest found (gas phase, electronic energies; from a machine-learned potential)

C=CC1=C(Cl)OCC1

| product | barrier (kcal/mol) | reaction energy (kcal/mol) |
|---|---|---|
| C=CC1(C(=O)Cl)CC1 | 49.8 ± 2.1 | -0.6 ± 0.6 |